COC/C=C\C#N with 6 partners: lowest computed barriers found (electronic energies, gas phase; relative to separate molecules; closed-shell steps only; from a machine-learned potential, ±0.6 kcal/mol)

| partner | products | barrier (kcal/mol) | reaction energy (kcal/mol) |
|---|---|---|---|
| formic acid | COCCC(C#N)OC=O | 46.8 | -10.1 |
| hydrazine | COCCC(C#N)NN | 45.0 | -19.6 |
| formonitrile oxide | COC[C@H]1C=NO[C@H]1C#N | 10.5 | -39.8 |
| hydrogen cyanide | CO/C=C\C(C#N)C=N | 38.7 | -8.4 |
| water | COCC(O)CC#N | 48.5 | -16.2 |
| methanethiol | COCC(CC#N)SC | 50.0 | -22.7 |